Easiest reactions found, calculated (gas phase, electronic energies; reactants and products apart; from a machine-learned potential, ±0.6 kcal/mol)

# C[C@H](Cl)/C(S)=C/C(=O)[Si@@H](C)F
→ C[C@H](Cl)C(=S)/C=C(\O)[Si@@H](C)F: barrier 1.7 kcal/mol   energy change -6.2 kcal/mol
# N#CC1=CCCCC1Cl
→ Cl.N#CC1=CCCC=C1: barrier 47.9 kcal/mol   energy change 16.8 kcal/mol
→ C=C.C=C/C(C#N)=C/Cl: barrier 69.2 kcal/mol   energy change 48.8 kcal/mol
→ N=C=C1[C@H](Cl)C[C@@H]2C[C@H]12: barrier 109.9 kcal/mol   energy change 38.4 kcal/mol
# C=C1C(=C=S)C1(N)O
→ C=C(C#C[S-])C(=[NH2+])O: barrier 1.6 kcal/mol   energy change -19.8 kcal/mol
# C[O+]1[BH2-][C@](C)(O)[C@H]1N
→ BOC.C/C(O)=C\N: barrier 5.7 kcal/mol   energy change -10.4 kcal/mol
→ [BH3-][O+](C)C(N)C(C)=O: barrier 69.2 kcal/mol   energy change 6.2 kcal/mol
→ C.C[C@]1(O)BO[C@@H]1N: barrier 71.8 kcal/mol   energy change -23.7 kcal/mol
# CC1(OC#CF)CO1
→ CC1=[O+][C-]=C(F)OC1: barrier 33.3 kcal/mol   energy change 0.8 kcal/mol
→ C=C1CO1.O=C=CF: barrier 40.4 kcal/mol   energy change -5.3 kcal/mol
→ C=C(C)OC(F)=C=O: barrier 50.2 kcal/mol   energy change -43.4 kcal/mol
→ CC(C=O)OC#CF: barrier 56.4 kcal/mol   energy change -14.8 kcal/mol
→ C=C(CO)OC#CF: barrier 62.2 kcal/mol   energy change -5.6 kcal/mol
# CC#CC(C)=O.CNP(C)S
→ CC([O-])=C=C(C)[NH+](C)P(C)S: barrier 25.3 kcal/mol   energy change 23.6 kcal/mol
→ C/[C-]=C(\C(C)=O)[NH+](C)P(C)S: barrier 44.2 kcal/mol   energy change 38.7 kcal/mol